Calculated reactions, lowest barriers found (electronic energies, gas phase; reactants and products apart; closed-shell steps only; machine-learned potential)

From COC(C)CO
* C=CCO.CO, activation energy 71.6 ± 0.2 kcal/mol   reaction energy 21.5 ± 0.2 kcal/mol  (loss of methanol)
* C/C=C\O.CO, activation energy 74.8 ± 0.2 kcal/mol   reaction energy 15.8 ± 0.2 kcal/mol  (loss of methanol)
* C/C=C/O.CO, activation energy 75.1 ± 0.2 kcal/mol   reaction energy 16.0 ± 0.2 kcal/mol  (loss of methanol)
* C=C(C)OC.O, activation energy 78.0 ± 0.2 kcal/mol   reaction energy 7.0 ± 0.2 kcal/mol  (loss of water)
* COCC(C)O, activation energy 86.0 ± 0.3 kcal/mol   reaction energy -0.9 ± 0.2 kcal/mol
* COC(C)(C)O, activation energy 87.1 ± 0.2 kcal/mol   reaction energy -10.3 ± 0.2 kcal/mol
* COC(C)C=O.[H][H], activation energy 93.7 ± 0.2 kcal/mol   reaction energy 27.6 ± 0.2 kcal/mol  (loss of hydrogen)
* CC1COCO1.[H][H], activation energy 97.3 ± 0.2 kcal/mol   reaction energy 22.8 ± 0.2 kcal/mol  (loss of hydrogen)
* C=[O+][CH-]C.CO, activation energy 97.9 ± 0.2 kcal/mol   reaction energy 73.1 ± 0.3 kcal/mol  (loss of methanol)
* C=O.CCOC, activation energy 105.3 ± 0.2 kcal/mol   reaction energy 22.4 ± 0.2 kcal/mol  (loss of formaldehyde)

From CC(O)SCBr
* CC=O.SCBr, activation energy 51.2 ± 0.4 kcal/mol   reaction energy 16.1 ± 0.4 kcal/mol  (loss of acetaldehyde)
* C=CSCBr.O, activation energy 70.0 ± 0.4 kcal/mol   reaction energy 17.5 ± 0.4 kcal/mol  (loss of water)
* CC=S.OCBr, activation energy 81.8 ± 0.4 kcal/mol   reaction energy 23.3 ± 0.4 kcal/mol
* C[CH-][S+](O)CBr, activation energy 82.5 ± 0.5 kcal/mol   reaction energy 47.4 ± 0.4 kcal/mol  ([1,2] shift of a group)

From CCC1=C2[CH-][NH+]21.COC(=N)CN
* CCC1=[NH+][CH-]C1COC(=N)CN, activation energy 20.0 ± 0.9 kcal/mol   reaction energy -81.0 ± 0.8 kcal/mol

From CSC1=CCC=C(N)C1
* CSC1=CCCC(=N)C1, activation energy 67.2 ± 0.6 kcal/mol   reaction energy -0.9 ± 0.6 kcal/mol  ([1,3] hydrogen shift)
* CSC1=C[C@@H](N)[C@H]2C[C@@H]12, activation energy 74.1 ± 0.7 kcal/mol   reaction energy 15.7 ± 0.6 kcal/mol

From NC1=C=NC(F)=C1
* [C-]#[N+]/C(F)=C\[C]N, activation energy 11.0 ± 2.1 kcal/mol   reaction energy 1.6 ± 2.1 kcal/mol  (ring opening)
* N=C1C=NC(F)=C1, activation energy 20.4 ± 2.1 kcal/mol   reaction energy -53.1 ± 2.1 kcal/mol  ([1,3] hydrogen shift)
* FC1=CC2=C([N-]1)[NH2+]2, activation energy 39.5 ± 2.1 kcal/mol   reaction energy 33.7 ± 2.1 kcal/mol  (ring closure (ring of 3))

From C/N=C1\N=CC(N)(CO)O1
* CNC(=O)/N=C\C(=N)CO, activation energy 44.5 ± 0.7 kcal/mol   reaction energy -3.0 ± 0.7 kcal/mol
* CN[C@@]12N=C[C@@](N)(CO1)O2, activation energy 49.6 ± 0.8 kcal/mol   reaction energy 7.7 ± 0.7 kcal/mol
* C/N=C(O)\N=C/C(=N)CO, activation energy 50.1 ± 0.7 kcal/mol   reaction energy 14.1 ± 0.7 kcal/mol
* C=N/C(=N\C)OC(=N)CO, activation energy 82.4 ± 0.7 kcal/mol   reaction energy 18.0 ± 0.7 kcal/mol